[1,3] shift of a group: 6 computed examples (gas phase, no zero-point energy; closed-shell steps only; machine-learned potential)

barrier in kcal/mol
CC1=CN1C(O)=S | Cc1cnc(O)s1 | 14.3 ± 0.5
C[Si](C)(C)C(=O)C1CO1 | C[Si](C)(C)C1=COCO1 | 48.2 ± 0.7
CC/C(OC)=C(/C)CO | C=C(C)C(O)(CC)OC | 57.9 ± 0.4
BC(/C=C(\O)CC)C(C)=O | BC(O)(/C=C\C(C)=O)CC | 11.6 ± 0.7
C/C=C(/C)OCl | CC(=O)C(C)Cl | 20.2 ± 2.1
BC(C)/C=C(\Br)N(C)C=S | B[C@H](C)[C@H](C=S)/C(Br)=N/C | 41.6 ± 0.7